Isomers by computed energy, kcal/mol (gas phase, no zero-point energy; best shapes found; ±0.4 kcal/mol)

C/C(F)=C\C#N  0.0
N#C[C@@H]1C[C@H]1F  15.5
N=C=C/C=C/F  30.8